Lowest calculated barriers found (gas phase, no zero-point energy; products apart)

reaction, barrier, reaction energy (kcal/mol)
C=CCN1CC1N >> C=CCNCC=N  48.4 ± 0.5  -11.2 ± 0.5
C=CCN1CC1N >> C=CC.NC1=NC1  55.0 ± 0.5  +15.3 ± 0.5
C=CCN1CC1N >> C=CC/N=C(/C)N  63.0 ± 2.1  -28.6 ± 0.5
C=CCN1CC1N >> N[C@@H]1C[C@@H]2CN2C1  73.7 ± 2.1  -16.0 ± 0.5